Isomers, calculated energies in kcal/mol (gas phase, no zero-point energy; best shapes found; machine-learned potential, ±0.7 kcal/mol)

C[Si@@H]1O[C@@H](CN)CC(O)=C1O  0.0
C[SiH](O)/C(O)=C(/O)C/C=C/N  5.1
C[SiH](O)/C(O)=C(O)\C=C\CN  6.3
C[C@H](CN)O[Si@@H](C)C(O)=C=O  13.4
C[Si](=O)/C(O)=C(/O)CCCN  13.8

CC1C[SiH2]CC(=O)C1  0.0
CC1C=C(O)C[SiH2]C1  12.8
C[SiH2]CC(C)C=C=O  24.6
C=C(O)/C=C(/C)C[SiH3]  35.1

C1NC/C(=C2/CCOC2)N1  0.0
C=C/C(CO)=C1/CNCN1  4.2
C=NCC(=N)C1CCOC1  6.5
C=N/C(CN)=C1\CCOC1  10.9
C1C[C@@]2(CO1)[C@H]1CNCN12  11.9
C1=[NH+][C-](C2CCOC2)CN1  32.1

N=c1sn(O)c(N)c1CO  0.0
N=C1SC1(CO)/C(N)=N/O  4.1
N=C1SN2O[C@@]2(N)[C@@H]1CO  5.9
N=C(S)/C(CO)=C(/N)N=O  18.2
NC(=N\O)/C(CO)=C1/NS1  23.1
N=C1S[NH+](O)C([NH-])=C1CO  30.9